Calculated reactions, lowest barriers found (electronic energies, gas phase; products apart; closed-shell steps only)

Start: CC#CCC(O)NC(C)=O
→ CC#CCC(O)/N=C(\C)O: Ea = 209 ± 3 kJ/mol, reaction energy 62 ± 3 kJ/mol
→ CC#CC/C=N/C(C)=O.O: Ea = 248 ± 3 kJ/mol, reaction energy 107 ± 3 kJ/mol
→ C=C(O)NC(O)CC#CC: Ea = 283 ± 3 kJ/mol, reaction energy 114 ± 3 kJ/mol


Start: C=CCCC(N)O
→ C=CCCC=O.N: Ea = 174 ± 2 kJ/mol, reaction energy 42 ± 2 kJ/mol
→ C=CCCC=N.O: Ea = 229 ± 2 kJ/mol, reaction energy 53 ± 2 kJ/mol
→ C[C@@H]1CC[C@H](N)O1: Ea = 240 ± 2 kJ/mol, reaction energy -56 ± 2 kJ/mol
→ C=CC/C=C/N.O: Ea = 252 ± 2 kJ/mol, reaction energy 62 ± 2 kJ/mol
→ C[C@@H]1CC[C@H](O)N1: Ea = 256 ± 2 kJ/mol, reaction energy -53 ± 2 kJ/mol
→ NC1CCCCO1: Ea = 298 ± 2 kJ/mol, reaction energy -59 ± 2 kJ/mol
→ C=CC/C=C/O.N: Ea = 306 ± 2 kJ/mol, reaction energy 77 ± 2 kJ/mol
→ C=CCC.NC=O: Ea = 338 ± 2 kJ/mol, reaction energy -2 ± 2 kJ/mol
→ C[C@@H]1C[C@H]1[C@@H](N)O: Ea = 339 ± 2 kJ/mol, reaction energy 16 ± 2 kJ/mol
→ C=CCC.N=CO: Ea = 415 ± 2 kJ/mol, reaction energy 43 ± 2 kJ/mol


Start: CC(O)CC(C)(C)C
→ C=CCC(C)(C)C.O: Ea = 289 ± 1 kJ/mol, reaction energy 56 ± 1 kJ/mol
→ C/C=C/C(C)(C)C.O: Ea = 289 ± 1 kJ/mol, reaction energy 48 ± 1 kJ/mol
→ CC(C)(C)C.CC=O: Ea = 365 ± 1 kJ/mol, reaction energy 46 ± 1 kJ/mol
→ C.CC(C)(C)CC=O: Ea = 370 ± 2 kJ/mol, reaction energy 42 ± 1 kJ/mol
→ CC(=O)CC(C)(C)C.[H][H]: Ea = 376 ± 2 kJ/mol, reaction energy 81 ± 1 kJ/mol
→ C.CC1(C)CC1(C)O: Ea = 432 ± 8 kJ/mol, reaction energy 107 ± 1 kJ/mol
→ CC(CO)C(C)(C)C: Ea = 446 ± 2 kJ/mol, reaction energy 15 ± 1 kJ/mol